Calculated reactions, lowest barriers found (electronic energies, gas phase; products apart; machine-learned potential)

Reactions of O=C(F)CS

| product | barrier (kcal/mol) | reaction energy (kcal/mol) | kind |
|---|---|---|---|
| F.O=C1CS1 | 44.9 ± 0.3 | 27.6 ± 0.4 | loss of hydrogen fluoride |
| OC1(F)CS1 | 46.5 ± 0.3 | 20.7 ± 0.3 |  |
| F.O=C=CS | 60.5 ± 0.4 | 28.9 ± 0.4 | loss of hydrogen fluoride |
| O/C(F)=C/S | 74.9 ± 0.3 | 22.2 ± 0.3 | [1,3] hydrogen shift |
| O=C(S)CF | 79.2 ± 0.3 | 9.3 ± 0.3 |  |
| C=S.O=CF | 89.3 ± 2.0 | 30.4 ± 0.3 |  |